Isomers, calculated energies in kcal/mol (electronic energies, gas phase; best shapes found; ±0.6 kcal/mol)

| isomer | energy |
|---|---|
| C[C@H]1C(P)=NC[C@H](Cl)[C@H]1C=O | 0.0 |
| C[C@H]1C(P)=NC[C@@H](Cl)[C@H]1C=O | 0.3 |
| C/C=C(\P)N1CC(Cl)C=CO1 | 50.3 |
| C/C=C(\[PH-])[NH+]1CC(Cl)C=CO1 | 88.5 |

| isomer | energy |
|---|---|
| COP(N)C#CCO | 0.0 |
| C=C=C(O)P(N)OC | 0.3 |
| COP(N)/C=C1\CO1 | 6.5 |

| isomer | energy |
|---|---|
| C=C1C(C)C(=O)N1C | 0.0 |
| C=CC(=O)N(C)C=C | 6.2 |
| C[N+]1=CCCC=C1[O-] | 21.4 |
| C=C[N+](=C)/C([O-])=C\C | 54.6 |

| isomer | energy |
|---|---|
| N=C(O)C(=O)C=O | 0.0 |
| Oc1conc1O | 20.6 |
| O=CC1(O)NC1=O | 21.4 |
| O=c1[nH]occ1O | 21.7 |
| [O-]c1co[nH+]c1O | 46.2 |
| O=C/C(O)=C1\NO1 | 65.0 |